Partners for C=C[SiH3]: lowest computed barriers found (electronic energies, gas phase; reactants and products apart; closed-shell steps only)

barrier and reaction energy in kcal/mol
pyridine → [SiH3][C@H]1C[C@@H]2C=C[C@H]1N=C2   27.4 ± 0.7   -4.1 ± 0.7
hydrogen bromide → C=C[SiH2]Br.[H][H]   30.9 ± 0.3   -19.5 ± 0.3
aniline → NC1=C[C@H]2C=C[C@@H]1[C@H]([SiH3])C2   32.8 ± 0.7   +2.3 ± 0.7
N,N-dimethylvinylamine → CN(C)CCCC=[SiH2]   38.1 ± 0.6   -0.4 ± 0.6
hydrazine → NNCC[SiH3]   42.5 ± 0.4   -21.0 ± 0.3
methanethiol → CSC(C)[SiH3]   43.2 ± 0.4   -23.5 ± 0.4